Easiest reactions found, calculated (gas phase, electronic energies; reactants and products apart; closed-shell steps only)

From CCOC(C)N(N)CC

| product | barrier (kJ/mol) | reaction energy (kJ/mol) |
|---|---|---|
| C=C.CCOC(C)NN | 308 ± 3 | 89 ± 3 |
| CCN=N.CCOCC | 453 ± 3 | 70 ± 3 |

* * *

From CCOC(=[PH]=[B-]1CC1)C(C)=[OH+]

| product | barrier (kJ/mol) | reaction energy (kJ/mol) |
|---|---|---|
| C=C[BH-]=[PH]=C(OCC)C(C)=[OH+] | 163 ± 3 | -37 ± 3 |
| CC[B-]1=P/C(=C(\C)O)[O+]1CC | 204 ± 3 | -53 ± 3 |
| CC[B-]#P=C(OCC)C(C)=[OH+] | 206 ± 3 | -18 ± 3 |
| C=C.CC(O)C(=O)PB1CC1 | 237 ± 3 | 50 ± 3 |
| CC.CC(=O)C(=O)PB1CC1 | 260 ± 9 | -10 ± 3 |

* * *

From NC(Cl)=C=O.NSC(O)[SiH3]

| product | barrier (kJ/mol) | reaction energy (kJ/mol) |
|---|---|---|
| NS[C@@H]([SiH3])OC(=O)[C@@H](N)Cl | 140 ± 3 | -212 ± 3 |

* * *

From CC(=C=NO)N(C)C

| product | barrier (kJ/mol) | reaction energy (kJ/mol) |
|---|---|---|
| C=[N+](C)[C-](C)C#N.O | 70 ± 3 | -124 ± 2 |
| C=[N+](C)[C-](C)/C=N/O | 129 ± 2 | 9 ± 2 |

* * *

From O=C1CNC(Cl)(Cl)S1

| product | barrier (kJ/mol) | reaction energy (kJ/mol) |
|---|---|---|
| Cl.O=C1CN=C(Cl)S1 | 89 ± 2 | 4 ± 2 |
| O=C(S)CN=C(Cl)Cl | 169 ± 2 | 35 ± 2 |
| N=C(Cl)Cl.S=C1CO1 | 264 ± 2 | 230 ± 2 |

* * *

From CCCO/C=C\COC

| product | barrier (kJ/mol) | reaction energy (kJ/mol) |
|---|---|---|
| C=CC.COCCC=O | 209 ± 2 | 26 ± 2 |
| C=CCOCCC.C=O | 213 ± 2 | 54 ± 2 |

* * *

From C[C@@H]1N[C@@]2(C)CCO[C@@]12C

| product | barrier (kJ/mol) | reaction energy (kJ/mol) |
|---|---|---|
| CCO[C@]1(C)C(C)=N[C@H]1C | 425 ± 3 | 61 ± 3 |

* * *

From CC[C@@](C)(Br)[C@](C)(O)F

| product | barrier (kJ/mol) | reaction energy (kJ/mol) |
|---|---|---|
| CCC(C)(Br)C(C)=O.F | 187 ± 3 | 42 ± 3 |
| Br.C=C(CC)C(C)(O)F | 194 ± 3 | 95 ± 3 |
| CC[C@](C)(F)[C@@](C)(O)Br | 225 ± 3 | 30 ± 3 |
| C=C(O)C(C)(Br)CC.F | 246 ± 3 | 89 ± 3 |
| CC(O)(F)C(C)(C)CBr | 264 ± 3 | 10 ± 3 |
| C=C(F)C(C)(Br)CC.O | 337 ± 3 | 104 ± 3 |
| CC(=O)F.CCC(C)Br | 366 ± 3 | 23 ± 3 |
| C.CCC(C)(Br)C(=O)F | 375 ± 3 | 31 ± 3 |